Computed reactions and their energies (gas phase, electronic energies; products apart; closed-shell steps only; from a machine-learned potential)

# CC(=O)/C=C\N(C)Cc1ccc(F)cc1

| product | reaction energy (kcal/mol) | kind |
|---|---|---|
| CO/C(C)=C\C=N\Cc1ccc(F)cc1 | 13.1 ± 1.1 | [1,5] shift of a group |

* * *

# C=CCN(C)/C=C/Cl

| product | reaction energy (kcal/mol) | kind |
|---|---|---|
| C=CCC(Cl)/C=N/C | -10.5 ± 0.6 | [3,3] sigmatropic shift |
| C=CCC(Cl)/C=N\C | -6.6 ± 0.6 | [3,3] sigmatropic shift |
| C=CC.CN=C=CCl | 25.3 ± 0.6 | loss of propene |
| C/N=C/CCl.C=C=C | 25.9 ± 0.6 |  |
| C/N=C\CCl.C=C=C | 30.6 ± 0.6 |  |
| C#CN(C)CC=C.Cl | 34.5 ± 0.6 | loss of hydrogen chloride |

* * *

# C=CN(C)CN

| product | reaction energy (kcal/mol) | kind |
|---|---|---|
| C/C=N/C.C=N | 16.6 ± 0.4 |  |
| C/C=N\C.C=N | 20.2 ± 0.4 |  |
| C=CNC.C=N | 21.1 ± 0.4 |  |

* * *

# CN(/C=C/c1ccc(F)cc1)CC1CO1

| product | reaction energy (kcal/mol) | kind |
|---|---|---|
| CN(/C=C/c1ccc(F)cc1)CCC=O | -22.4 ± 1.1 |  |
| CN(/C=C/CO)/C=C/c1ccc(F)cc1 | -15.3 ± 1.1 |  |
| CC(=O)CN(C)/C=C/c1ccc(F)cc1 | -28.5 ± 1.1 |  |

* * *

# CN(/C=C/[SiH3])CC(=O)O

| product | reaction energy (kcal/mol) | kind |
|---|---|---|
| CN1CC(=O)OC1C[SiH3] | -4.0 ± 0.6 |  |
| C=C(O)OC([SiH3])/C=N\C | 35.7 ± 0.6 | [3,3] sigmatropic shift |
| CN(C=C(O)O)/C=C/[SiH3] | 22.4 ± 0.6 | [1,3] hydrogen shift |
| CN(C)/C=C/[SiH3].O=C=O | -5.5 ± 0.6 | loss of carbon dioxide |
| CN1CC(=O)OC([SiH3])C1 | 6.2 ± 0.6 |  |
| CN(C=C=O)/C=C/[SiH3].O | 42.0 ± 0.6 | loss of water |

* * *

# CN(/C=C/S(C)(=O)=O)C[SiH3]

| product | reaction energy (kcal/mol) | kind |
|---|---|---|
| [CH2-]/[N+](C)=C\C([SiH3])S(C)(=O)=O | 26.4 ± 0.7 | [1,4] shift of a group |
| CN1CC=S(C)(=O)O[SiH2]C1 | 1.5 ± 0.7 |  |
| CN(/C=C/S(C)=O)C[SiH2]O | -24.4 ± 0.7 |  |

* * *

# COC/C=C/N(C)CC#N

| product | reaction energy (kcal/mol) | kind |
|---|---|---|
| C=CCN(C)CC#N.C=O | 12.9 ± 0.7 | loss of formaldehyde |
| C=C=NC(/C=N\C)COC | 24.5 ± 0.7 | [3,3] sigmatropic shift |
| C/N=C/C(COC)C1=NC1 | 30.4 ± 0.7 |  |

* * *

# CN(/C=C/c1ccncc1)CCO

| product | reaction energy (kcal/mol) | kind |
|---|---|---|
| CN1CCOC(c2ccncc2)C1 | -5.3 ± 0.9 |  |

* * *

# CN(/C=C/C=O)CC1CC1

| product | reaction energy (kcal/mol) | kind |
|---|---|---|
| C/N=C/CC=O.C=C1CC1 | 37.2 ± 0.7 |  |
| C=CCCC(C=O)/C=N\C | 0.2 ± 0.7 |  |

* * *

# C=CN(C)CC1CO1

| product | reaction energy (kcal/mol) | kind |
|---|---|---|
| C=CN(C)CCC=O | -21.8 ± 0.6 |  |
| C=CN(C)C/C=[O+]\[CH2-] | 44.2 ± 0.6 | ring opening |
| C=CN(C)/C=C/CO | -15.1 ± 0.6 |  |
| C=CN(C)/C=C\CO | -12.9 ± 0.6 |  |
| C/C=N\C.C=C1CO1 | 25.4 ± 0.6 |  |

* * *

# C=CN(C)CN(C)C

| product | reaction energy (kcal/mol) | kind |
|---|---|---|
| C=CN(C)C.C=NC | 18.2 ± 0.6 |  |

* * *

# C=CN(C)CCCl

| product | reaction energy (kcal/mol) | kind |
|---|---|---|
| C/C=N/C.C=CCl | 16.4 ± 0.5 |  |
| C=CN(C)C=C.Cl | 12.7 ± 0.5 | loss of hydrogen chloride |
| CN1CCCC1Cl | -20.5 ± 0.5 |  |